Isomers by computed energy, kcal/mol (electronic energies, gas phase; best shapes found; machine-learned potential, ±0.8 kcal/mol)

| isomer | energy |
|---|---|
| C=C(C#CC(C=O)CC)C=S | 0.0 |
| C[C@@H]1CC(C=S)=C=C[C@@H]1C=O | 7.5 |
| C=C(C=S)C1=C=C(CC)CO1 | 30.3 |
| CC[C@@H](C=O)C1=C=C2C[C@H]2S1 | 45.9 |